[1,3] hydrogen shift, calculated barrier and reaction energy (gas phase, no zero-point energy; closed-shell steps only; from a machine-learned potential, ±0.5 kcal/mol)

barrier, reaction energy in kcal/mol
- O=S(=O)(Cl)Cc1cccs1 → O=S(O)(Cl)=Cc1cccs1: 64.9, 43.7
- CSC#CCO → CSC=C=CO: 76.0, -4.3
- BrCC1=NOCOC1 → Br/C=C1\COCON1: 64.8, 13.1
- NC(=S)C(O)=C=C(S)CO → N=C(S)C(O)=C=C(S)CO: 49.0, 13.1
- CC(/C=C/O)NN → CC(CC=O)NN: 60.0, -9.9
- S=C1CCNOC1 → SC1=CONCC1: 58.6, 0.0
- CCC1=CCC=C=N1 → CCc1ccccn1: 56.6, -71.8
- CC(=N)CCCN → C=C(N)CCCN: 67.6, 3.1
- CC1=CC(=O)C(C)OC1 → CC1=CC(O)=C(C)OC1: 75.9, 12.3
- Cc1cc(O)[nH]c1C → CC1=C(C)[NH2+]C([O-])=C1: 61.5, 25.7